Addition: 6 computed examples (gas phase, electronic energies; relative to the pair in contact; closed-shell steps only)

(barrier, reaction energy; eV)
C=[NH2+].NC(=O)CO | N/C(=C\O)OC[NH3+] | 1.48 ± 0.02 | 0.83 ± 0.02
C=[NH2+].NCC(N)=O | NC(=O)C(N)C[NH3+] | 3.43 ± 0.02 | -0.63 ± 0.02
NC(=O)Cc1ccc(Cl)cc1.O=[N+]=O | O=NO[NH2+]C(=O)Cc1ccc(Cl)cc1 | 2.62 ± 0.10 | 0.64 ± 0.10
NC(=O)CC(F)(F)F.O=[N+]=O | [NH2+]=C(CC(F)(F)F)OON=O | 1.52 ± 0.03 | 1.25 ± 0.03
CC(C)CC(N)=O.O=[N+]=O | CC(C)/C=C(/[NH3+])O[N+](=O)[O-] | 3.60 ± 0.03 | 0.72 ± 0.03
CC(=O)NCF.[C-]#N | CC([O-])(C#N)NCF | 1.20 ± 0.02 | 1.06 ± 0.03